Addition: 6 computed examples (electronic energies, gas phase; relative to separate molecules; ±0.8 kcal/mol)

reaction energy, barrier in kcal/mol
CC(=S)PCS.N=C(O)S | CC(S)(NC(=O)S)PCS | -24.5 | 8.1
C=CCSCO.ClC1=CCCC1 | OCSCCCC1CCC=C1Cl | -24.2 | 37.1
COC(S)C#N.N=C(O)NN | COC(S)C(=N)N/C(O)=N\N | -15.3 | 38.1
BrC1C=CS1.FC1=CN=[PH]=C1F | FC1=C(F)PN(C2C=C(Br)S2)C1 | -13.9 | 44.9
CN(C)CS.ClC1=C2CC2=CO1 | CN(CS)CC1(Cl)OCC2=C1C2 | -18.8 | 50.1
O=C1[C@H]2P[C@@H]12.O=C=C=C=O | O=C=C=COP1[C@@H]2C(=O)[C@@H]21 | -2.4 | 53.0